Computed activation energies (gas phase, electronic energies; closed-shell steps only; ±1 kcal/mol)

product, barrier (kcal/mol)

Reactions of O=C(CC(=O)C(F)(F)F)c1ccco1
O=C=CC(=O)C(F)(F)F.c1ccoc1	72
FC(F)F.O=C=CC(=O)c1ccco1	94